Computed reactions, easiest found (gas phase, electronic energies; reactants and products apart)

Start: F/C(S)=C1/CN1.S/C=N/C1=CS1

| product | barrier (kcal/mol) | reaction energy (kcal/mol) | kind |
|---|---|---|---|
| FC(=S)[C@@]1([C@@]2(/N=C/S)CS2)CN1 | 4.4 ± 0.9 | -77.1 ± 0.9 | addition |


Start: CO[C@@H]1C(=C=C=S)O[C@H]1C

| product | barrier (kcal/mol) | reaction energy (kcal/mol) | kind |
|---|---|---|---|
| C/C=C/OC.O=C=C=C=S | 40.2 ± 2.1 | -10.1 ± 0.7 | retro-[2+2] cycloaddition |
| CC=O.COC=C=C=C=S | 49.3 ± 0.7 | 23.3 ± 0.7 | retro-[2+2] cycloaddition |
| C/C=[O+]\C(C#C[S-])=C/OC | 55.3 ± 2.1 | 49.7 ± 2.1 | ring opening |


Start: CCS/C=C(\C)C#N

| product | barrier (kcal/mol) | reaction energy (kcal/mol) | kind |
|---|---|---|---|
| C=C.CC(C#N)C=S | 52.7 ± 0.6 | 31.8 ± 0.6 | loss of ethylene |
| CCS[C]C(C)C#N | 69.6 ± 0.6 | 48.9 ± 0.6 | [1,2] hydrogen shift |
| C[C@@H](C#N)[C@@H]1CCS1 | 98.7 ± 0.6 | 0.7 ± 0.6 |  |


Start: C=CC(C)(N)C(=S)C(C)C

| product | barrier (kcal/mol) | reaction energy (kcal/mol) | kind |
|---|---|---|---|
| C=C[C@@]1(N)S[C@]1(C)C(C)C | 44.1 ± 0.7 | -4.4 ± 0.7 |  |
| C=CC(C)=N.CC(C)C=S | 72.2 ± 2.1 | 17.0 ± 0.7 |  |
| CC(C)C(=S)[C@@]1(C)N[C@@H]1C | 79.0 ± 0.8 | 6.3 ± 0.7 |  |
| CC(C)C(=S)[C@@]1(C)N[C@H]1C | 84.2 ± 2.1 | 6.4 ± 0.7 |  |